Loss of water, calculated (electronic energies, gas phase; products apart; closed-shell steps only)

(reaction energy, barrier; eV)
- C=CCOC(O)(O)N(C)O → C=CCOC(=O)N(C)O.O: -0.14 ± 0.03, 1.84 ± 0.03
- C=N[C@]1(P)C[C@]1(O)S → C=NC1(P)CC1=S.O: 0.79 ± 0.02, 1.98 ± 0.02
- C=C(/N=C\F)C(=N)NCO → C=NC(=N)C(=C)/N=C\F.O: 0.91 ± 0.03, 2.68 ± 0.03
- OCCC(S)=C(F)F → C=CC(S)=C(F)F.O: 0.40 ± 0.02, 3.02 ± 0.02
- CC(O)C(Br)Br → CC=C(Br)Br.O: 0.71 ± 0.02, 3.14 ± 0.02
- C#C[C@](C)(O)[C@H](C)Br → C#C/C(C)=C(\C)Br.O: 0.42 ± 0.02, 3.17 ± 0.02
- C=COCC(C)O → C=CCOC=C.O: 0.78 ± 0.01, 3.17 ± 0.01
- CC[C@H](CO)[C@@H](C)NC → C=C(CC)C(C)NC.O: 0.50 ± 0.03, 3.33 ± 0.03
- C[C@H]1O[C@@H](Cl)O[C@@H](S)[C@@H]1O → CC1=C[C@H](S)O[C@H](Cl)O1.O: 0.36 ± 0.03, 3.59 ± 0.03